Calculated reactions (electronic energies, gas phase; closed-shell steps only; ±0.3 kcal/mol)

CC(O)(C=O)CCO
* CC(=O)CCO.[C-]#[O+].[H][H], activation energy 66.8 kcal/mol
* C[C@]1(O)CCO[C@H]1O, activation energy 67.0 kcal/mol
* C=C(C=O)CCO.O, activation energy 70.0 kcal/mol
* C=CC(C)(O)C=O.O, activation energy 72.9 kcal/mol
* C/C(C=O)=C/CO.O, activation energy 75.5 kcal/mol
* CC(=C=O)CCO.O, activation energy 80.7 kcal/mol
* CC(O)CCOC=O, activation energy 86.4 kcal/mol
* CC(=O)C=O.CCO, activation energy 96.2 kcal/mol